Calculated reactions, lowest barriers found (electronic energies, gas phase; products apart, ions in contact; closed-shell steps only)

reaction, barrier, reaction energy (kcal/mol)
ClCc1ccc(Cl)[nH]1 >> ClCC1C=CC(Cl)=N1  50 ± 1  11 ± 1
ClCc1ccc(Cl)[nH]1 >> ClCC1=NC(Cl)C=C1  51 ± 1  14 ± 1
CC(O)=C=CSN >> C/C(O)=C/[CH-][S+]=N  30 ± 1  -9 ± 1
CC(O)=C=CSN >> CC(=O)/C=C\SN  44 ± 1  -24 ± 1
CC(O)=C=CSN >> C#CC(C)=[OH+].N[S-]  52 ± 2  50 ± 2
CC(O)=C=CSN >> C/C(O)=C(/N)C=S  58 ± 1  -33 ± 1
CC(O)=C=CSN >> CC#CC(O)SN  71 ± 1  4 ± 1
CC(O)=C=CSN >> C.NSC=C=C=O  94 ± 1  10 ± 1
CC(=O)OC1C/C1=C(/C)Br >> C=C(Br)C(=C)COC(C)=O  56 ± 2  -16 ± 1
CC(=O)OC1C/C1=C(/C)Br >> CC(=O)OC(C)(Br)C1=CC1  57 ± 1  17 ± 1
C[CH+]C(C)C#N >> C[CH+]CCC#N  13 ± 1  -5 ± 1
CC/C(=C(\N)C#N)C(C)N >> CCC1=C(N)C(=N)NC1C  61 ± 1  -14 ± 1
CC/C(=C(\N)C#N)C(C)N >> C.C=C(C(=N)C#N)C(C)N  74 ± 2  20 ± 1
CC/C(=C(\N)C#N)C(C)N >> C=C/C(CC)=C(/N)C#N.N  74 ± 1  13 ± 1
CC/C(=C(\N)C#N)C(C)N >> CC[C@H](C(=N)C#N)[C@@H](C)N  76 ± 1  3 ± 1
CC/C(=C(\N)C#N)C(C)N >> CC[C@]1(C(N)=C=N)N[C@H]1C  78 ± 1  41 ± 1
CC/C(=C(\N)C#N)C(C)N >> CC/C=C(\N)C#N.CC=N  82 ± 1  21 ± 1
CC/C(=C(\N)C#N)C(C)N >> CC[C@H]1[C@@H](N)C[C@@]1(N)C#N  85 ± 2  8 ± 1
Cc1ccc(CF)[nH]1 >> C=C1C=CC(C)=N1.F  44 ± 1  20 ± 1
Cc1ccc(CF)[nH]1 >> CC1C=CC(CF)=N1  49 ± 1  15 ± 1
Cc1ccc(CF)[nH]1 >> CC1=NC(CF)C=C1  50 ± 1  12 ± 1
Cc1ccc(CF)[nH]1 >> CC1C=C/C(=C/F)N1  90 ± 1  22 ± 1